Lowest calculated barriers found (gas phase, no zero-point energy; relative to separate molecules; products apart, ions in contact; closed-shell steps only)

product, barrier, reaction energy (kcal/mol)

From COC(=O)CC(=S)OCc1ccc(Cl)cc1
COC(=O)/C=C1\OC[C@@H]2C=CC(Cl)=C[C@H]2S1	72.8 ± 1.1	+32.1 ± 1.1
COC1C=C(OCc2ccc(Cl)cc2)SO1	95.7 ± 2.3	+43.9 ± 1.1

From C=N[C@@H]1NCC[C@@]1(C#N)C=S
C=N/C=[NH+]\CC/C(C#N)=C\[S-]	11.7 ± 0.8	+11.2 ± 0.9  (ring opening)
S=CC1=C=NC/N=C\NCC1	21.3 ± 0.8	+8.2 ± 0.8  ([3,3] sigmatropic shift)
C=NC1=C(C#N)CCN1.C=S	43.4 ± 0.8	+17.2 ± 0.8
N#C[C@@]12CCNC1=NC[C@@H]2S	44.7 ± 0.8	-28.9 ± 0.8
C=CNC(N=C)C(=C=N)C=S	70.7 ± 0.8	+27.5 ± 0.8
C=N[C@@H]1N2CC[C@]1(C=S)C2=N	95.2 ± 0.9	+30.4 ± 0.8

From CCCO.O=CO
CCCOC(O)O	37.1 ± 0.3	-2.8 ± 0.3  (addition)
CCCOC=O.O	41.5 ± 0.3	-4.4 ± 0.3
CC(CO)C(O)O	79.6 ± 0.3	-3.7 ± 0.3  (addition)

From CO[Si]1(C)C=C1C
C=C/C=[Si](/C)OC	67.7 ± 0.5	+8.9 ± 0.5
C=[Si](/C=C/C)OC	69.1 ± 0.5	+10.8 ± 0.5
CC#C[SiH](C)OC	72.3 ± 0.5	-8.5 ± 0.5
C=C(C)[Si](=C)OC	73.1 ± 0.5	+13.7 ± 0.5
C=O.CC1=C[SiH]1C	74.2 ± 0.5	+51.8 ± 0.5  (loss of formaldehyde)
C#C[Si](C)(C)OC	81.4 ± 0.5	-14.7 ± 0.5

From CC/C(O)=C(/C)CO
CCC(=O)C(C)CO	61.3 ± 0.3	-12.7 ± 0.3  ([1,3] hydrogen shift)
C=C(C)/C(O)=C/C.O	61.5 ± 0.4	+7.9 ± 0.3  (loss of water)
C=C(C)C(=O)CC.O	65.7 ± 0.3	-2.2 ± 0.3  (loss of water)
C/C=C(\O)CC.C=O	71.1 ± 0.3	+19.2 ± 0.3  (loss of formaldehyde)
CC[C@@H](O)[C@@]1(C)CO1	76.4 ± 0.3	+10.5 ± 0.3
CC=C=C(C)CO.O	83.8 ± 0.3	+27.2 ± 0.3  (loss of water)
CC.CC(=C=O)CO	91.0 ± 0.3	+17.9 ± 0.3  (loss of ethane)

From C=C/C=C/OC.OCCF
C=CCC(OC)OCCF	51.0 ± 0.7	-13.5 ± 0.7  (addition)
C/C=C/C(OC)OCCF	58.0 ± 0.7	-14.3 ± 0.7  (addition)
COC/C=C\CC(O)CF	59.8 ± 2.1	-19.8 ± 0.7  (addition)
CO/C=C/CCOCCF	62.5 ± 0.7	-9.1 ± 0.7  (addition)

From FC(F)C1C[OH+]1
OCC[C+](F)F	27.6 ± 0.5	-8.6 ± 0.4
OC([CH+]F)CF	31.2 ± 0.4	+16.5 ± 0.4
CC(=[OH+])C(F)F	31.4 ± 0.4	-25.6 ± 0.4
[OH+]=CCC(F)F	32.4 ± 0.4	-26.6 ± 0.4

From C#CC(C)(Br)C(C)=N
CC(=N)C(C)=C=CBr	44.2 ± 2.1	-5.5 ± 0.6  ([1,3] shift of a group)
Br.C#CC(=C)C(C)=N	46.7 ± 2.1	+14.9 ± 0.6  (loss of hydrogen bromide)
C#CC(CBr)C(C)=N	67.9 ± 0.6	+0.1 ± 0.6
C#CC(C)Br.CC#N	90.6 ± 0.6	+5.3 ± 0.6
C.C#CC(C)(Br)C#N	102.2 ± 0.6	+12.4 ± 0.6  (loss of methane)

From CCCC(=S)OCC
C=C.CCCC(=O)S	48.0 ± 0.6	+16.2 ± 0.6  (loss of ethylene)
CC/C=C(/S)OCC	62.3 ± 0.6	+17.4 ± 0.6  ([1,3] hydrogen shift)
C=C.C=C(S)OCC	63.6 ± 0.6	+42.8 ± 0.6  (loss of ethylene)
CC=O.CCCC=S	73.5 ± 0.6	+23.4 ± 0.6  (loss of acetaldehyde)
CCC=C=S.CCO	78.4 ± 0.6	+35.7 ± 0.6  (loss of ethanol)

From CC/C(N)=C(\C)C(C)Cl
C/C=C(\C)C(=[NH2+])CC.[Cl-]	10.6 ± 0.7	+5.9 ± 0.6  (dissociation)
CCC(=N)[C@@H](C)[C@H](C)Cl	67.5 ± 0.6	-1.4 ± 0.6  ([1,3] hydrogen shift)
C.CCC(=N)/C(C)=C\Cl	78.5 ± 0.6	+19.9 ± 0.6  (loss of methane)
C/C=C(C)\C(N)=C\C.Cl	79.1 ± 0.6	+18.4 ± 0.6  (loss of hydrogen chloride)

From CCO.CP(C)C
C.CCOP(C)C	72.5 ± 0.5	-11.7 ± 0.5
CCCP(C)C.O	97.2 ± 2.1	-10.4 ± 0.5
C.CC(O)P(C)C	107.5 ± 0.6	-2.0 ± 0.5
C.CP(C)CCO	108.5 ± 0.5	-1.8 ± 0.5

From CPONCC(C)=O
CC(=O)CN[PH](C)=O	32.9 ± 2.1	-69.5 ± 0.6  ([1,2] shift of a group)
C[P-]O[NH2+]CC(C)=O	50.7 ± 0.6	+50.0 ± 0.6  ([1,3] hydrogen shift)
CC1CNOP(C)O1	57.6 ± 0.6	-19.9 ± 0.6
CPON/C=C(\C)O	68.0 ± 0.6	+10.1 ± 0.6  ([1,3] hydrogen shift)